[1,3] hydrogen shift, calculated (electronic energies, gas phase; closed-shell steps only)

(reaction energy, barrier; kcal/mol)
[BH3-]C/C=[O+]/C → BCCOC: -17.3 ± 0.3, 0.5 ± 0.3
CS/N=C/N → CSNC=N: +1.4 ± 0.4, 46.0 ± 0.3
CO/C(CC(N)=O)=N/CN → CO/C(CC(=N)O)=N/CN: +13.7 ± 0.7, 47.3 ± 0.7
CC/C(=N/CNC(C)=O)OC → CC/C(=[NH+]/C/N=C(/C)[O-])OC: +38.7 ± 0.8, 50.0 ± 0.8
CO/C(CC#N)=N\CC(C)(C)C → CO/C(=C/C#N)NCC(C)(C)C: -3.9 ± 0.8, 50.5 ± 0.9
OCC(Br)=C(O)O → O=C(O)C(Br)CO: -22.7 ± 0.5, 50.6 ± 0.5
CCC=C=C(S)C=O → CC/C=C\C(=S)C=O: -9.8 ± 0.6, 53.5 ± 0.6
C/N=C(/CC#N)OC → CN/C(=C\C#N)OC: -5.3 ± 0.6, 55.8 ± 0.6
C/N=C(/CCl)OC → CN/C(=C/Cl)OC: +8.9 ± 0.5, 58.0 ± 0.5
CC/C=C(O)\C=C\CN → CCCC(=O)/C=C/CN: -10.5 ± 0.6, 58.2 ± 0.7
C#CC/N=C(/CC1CC1)OC → C#CCN/C(=C/C1CC1)OC: +7.7 ± 0.8, 63.0 ± 0.8
COC/N=C(/C[Si](C)(C)C)OC → COCN/C(=C/[Si](C)(C)C)OC: +5.7 ± 0.8, 64.8 ± 0.8
CCNCC(=N)C(O)CO → CCNC/C(N)=C(\O)CO: +5.4 ± 0.7, 75.2 ± 0.7
CC(C)(C)C(N)(F)CCl → CC(C)(C)C([NH3+])(F)[CH-]Cl: +71.6 ± 0.6, 75.8 ± 0.6
C/N=C(\CCC(=O)O)OC → C/N=C(\CC=C(O)O)OC: +26.3 ± 0.7, 76.3 ± 0.7